Ring closure (ring of 4), calculated reaction energy (gas phase, no zero-point energy; machine-learned potential, ±0.6 kcal/mol)

reaction energy in kcal/mol
C=C(Cl)C(=C)P1CC(C)CS1 | CC1CSP(C2=C(Cl)CC2)C1 | 2.5
FC(=S)C(Br)=C1CC1 | FC1=C(Br)C2(CC2)S1 | 2.4
NC1=C(Cl)C=C=NC1 | NC12CN=C1C=C2Cl | 31.4
C=N/C(Cl)=C1/CN1 | ClC1=NCC12CN2 | -7.2
C=CC1=CN=C(Cl)C1 | ClC1=NC2CC=C2C1 | 26.8
CC/C(CSS)=N/C=S | CCC1(CSS)N=CS1 | 2.5